Calculated barriers (gas phase, electronic energies; machine-learned potential)

Reactions of C#CC1=CCC1(C)F
1. C#C/C(C=C)=C(/C)F; activation energy 35 ± 1 kcal/mol
2. C=C=C=CCC(=C)F; activation energy 59 ± 1 kcal/mol
3. C#CC1=CCC1=C.F; activation energy 61 ± 1 kcal/mol
4. C#CC1=C(C)C=C1.F; activation energy 75 ± 1 kcal/mol
5. C=C=C1C=CC1(C)F; activation energy 82 ± 1 kcal/mol
6. C#C[C@]12C[C@H]1[C@]2(C)F; activation energy 84 ± 2 kcal/mol
7. C#C[C@]12CC[C@@]1(F)C2; activation energy 84 ± 2 kcal/mol